Calculated reactions, lowest barriers found (gas phase, no zero-point energy; products apart)

# C=C(F)C(C)[SiH3]
  C=C=CC.F[SiH3]   Ea = 190 ± 2 kJ/mol; ΔE = -25 ± 2 kJ/mol
  C[C@@H]1[SiH2][C@]1(C)F   Ea = 239 ± 2 kJ/mol; ΔE = +63 ± 2 kJ/mol
  C=C=C(C)[SiH3].F   Ea = 293 ± 2 kJ/mol; ΔE = +94 ± 2 kJ/mol  (loss of hydrogen fluoride)

# C=CC(=S)BNC
  C=CC1SB1NC   Ea = 218 ± 2 kJ/mol; ΔE = -49 ± 2 kJ/mol
  C/C=C1/SB1NC   Ea = 238 ± 2 kJ/mol; ΔE = -38 ± 2 kJ/mol
  C=C/C(S)=[BH-]/[NH+]=C   Ea = 246 ± 9 kJ/mol; ΔE = +121 ± 9 kJ/mol  ([1,5] hydrogen shift)
  C=C=C(S)BNC   Ea = 258 ± 2 kJ/mol; ΔE = +51 ± 2 kJ/mol  ([1,3] hydrogen shift)
  CN1BC(=S)CC1   Ea = 387 ± 2 kJ/mol; ΔE = -37 ± 2 kJ/mol

# C=C(F)/C(O)=C\O
  C/C(F)=C(/O)C=O   Ea = 99 ± 2 kJ/mol; ΔE = -60 ± 2 kJ/mol  ([1,5] hydrogen shift)
  C=C=C(O)C=O.F   Ea = 180 ± 2 kJ/mol; ΔE = +57 ± 2 kJ/mol  (loss of hydrogen fluoride)
  OC1=C(F)CC1O   Ea = 215 ± 2 kJ/mol; ΔE = +36 ± 2 kJ/mol  (ring closure (ring of 4))
  C/C(F)=C(\O)C=O   Ea = 239 ± 2 kJ/mol; ΔE = -63 ± 2 kJ/mol  ([1,5] hydrogen shift)
  O=C1[C@H](F)C[C@@H]1O   Ea = 377 ± 9 kJ/mol; ΔE = -8 ± 2 kJ/mol